Loss of acetylene, calculated (gas phase, electronic energies; products apart; closed-shell steps only; ±0.6 kcal/mol)

(barrier, reaction energy; kcal/mol)
- C#CS/C=C(\C)CC=C → C#C.C=CCC(=C)C=S: 53, +21
- C=CC(C#CBr)CC → C#C.CCC=C=CBr: 67, +32
- C=CC(C)(Cl)C#CCC → C#C.CCC=C=C(C)Cl: 71, +39
- C#CS/C=C(\C)CC=C → C#C.C#CSCC(=C)C: 73, +38
- C=CC(C)/C=C(/C)F → C#C.C/C=C/C(C)F: 74, +39
- C#C[C@](O)(C=C)[C@@H](Br)CC → C#C.C=CC(=O)C(Br)CC: 79, +11
- C=CC([SiH3])C#N → C#C.N=C=C[SiH3]: 80, +58
- C=CCc1cc(OC)n[nH]1 → C#C.C=C1CC(OC)=NN1: 85, +60
- C=CCc1cc(CCl)n[nH]1 → C#C.C=C1CC(CCl)=NN1: 86, +63
- C=Cc1cc[nH]n1 → C#C.[c-]1cc[nH][nH+]1: 107, +93